Computed reactant, transition state and product (electronic energies, gas phase; machine-learned potential, ±2 kJ/mol)

C/C(C#N)=N\C=O → C=C(C#N)/N=C\O ([1,5] hydrogen shift)

Reactant (Å):
C -0.118 1.182 -0.123
C -0.068 -0.258 -0.533
C -0.471 -0.522 -1.903
N -0.801 -0.656 -3.004
O -0.141 -0.797 2.380
C 0.629 -1.122 1.515
N 0.282 -1.265 0.163
H -1.147 1.533 -0.192
H 0.478 1.776 -0.816
H 0.235 1.318 0.893
H 1.664 -1.426 1.714

Transition state (Å), 135 kJ/mol above it:
C -0.038 1.177 -0.143
C 0.267 -0.106 -0.638
C -0.052 -0.411 -2.018
N -0.307 -0.609 -3.129
O -0.312 -0.156 1.953
C 0.287 -1.105 1.377
N 0.674 -1.148 0.092
H -0.568 0.658 0.967
H -0.525 1.864 -0.820
H 0.693 1.629 0.521
H 0.423 -2.028 1.933

Product (Å), at 17 kJ/mol:
C 0.446 1.365 -0.422
C 0.298 0.053 -0.658
C -0.344 -0.392 -1.868
N -0.879 -0.742 -2.834
O -0.733 -0.475 1.870
C 0.276 -1.151 1.304
N 0.796 -0.979 0.159
H -1.021 0.223 1.266
H 0.100 2.092 -1.139
H 0.956 1.704 0.468
H 0.645 -1.934 1.951

Bond lengths, start to saddle to product (Å; atoms in order): C1–H8 1.09, 1.34, 2.51; O5–H8 3.61, 1.30, 0.97


CON(S)CC(C)Br → CC(Br)CN=S.CO (loss of methanol)

Reactant (Å):
C -2.963 -0.615 -0.641
O -1.863 -0.837 0.227
N -0.956 0.261 0.074
S -1.281 1.464 1.236
C 0.374 -0.330 0.173
C 1.479 0.646 -0.166
C 2.843 0.022 0.036
Br 1.301 1.224 -2.025
H -2.630 -0.575 -1.677
H -3.633 -1.457 -0.487
H -3.475 0.313 -0.380
H -1.021 0.758 2.360
H 0.550 -0.718 1.185
H 0.394 -1.168 -0.524
H 1.371 1.560 0.410
H 2.950 -0.874 -0.574
H 3.631 0.719 -0.236
H 2.967 -0.253 1.085

Transition state (Å), 154 kJ/mol above it:
C -3.001 -0.647 -0.269
O -1.814 -0.727 0.548
N -0.846 0.403 0.060
S -1.115 1.465 1.450
C 0.458 -0.262 0.111
C 1.543 0.714 -0.289
C 2.921 0.113 -0.115
Br 1.299 1.245 -2.156
H -2.725 -0.937 -1.276
H -3.713 -1.346 0.159
H -3.375 0.373 -0.243
H -1.924 -0.061 1.475
H 0.668 -0.614 1.126
H 0.438 -1.104 -0.582
H 1.435 1.636 0.276
H 3.023 -0.798 -0.702
H 3.687 0.814 -0.432
H 3.080 -0.129 0.938

Product (Å), at -24 kJ/mol:
C -2.664 -0.823 -0.724
O -2.141 -1.438 0.448
N -0.602 1.404 0.665
S -1.198 1.869 2.037
C 0.499 0.455 0.703
C 1.574 0.813 -0.306
C 2.783 -0.086 -0.165
Br 0.870 0.666 -2.124
H -1.846 -0.760 -1.436
H -3.469 -1.415 -1.161
H -3.018 0.188 -0.522
H -2.856 -1.543 1.076
H 0.945 0.401 1.702
H 0.066 -0.519 0.462
H 1.845 1.862 -0.213
H 2.497 -1.130 -0.282
H 3.534 0.153 -0.912
H 3.221 0.046 0.827

Changing bonds at start, saddle and product (Å; atoms numbered as listed): O2–N3 1.43, 1.57, 3.24; S4–H12 1.35, 1.73, 3.91; O2–H12 2.79, 1.15, 0.96